Computed reactions, easiest found (electronic energies, gas phase; ±0.6 kcal/mol)

# C=C/N=C(\CO)SSC

| product | barrier (kcal/mol) | reaction energy (kcal/mol) |
|---|---|---|
| C/C=N\C(=C/O)SSC | 40.2 | -7.6 |
| CSSC1=NC(C)OC1 | 43.9 | -19.0 |
| C=C(/N=C\CO)SSC | 56.1 | 4.0 |
| CSSC1=NCCOC1 | 66.8 | -11.5 |